[1,5] hydrogen shift: 7 computed examples (electronic energies, gas phase; closed-shell steps only; machine-learned potential, ±0.6 kcal/mol)

(barrier; kcal/mol)
OC1=CN=NC1 → Oc1cn[nH]c1: 31.5
CCC1=C(O)CC=C1S → CCC1=C(S)CC=C1O: 34.0
C/C=C(F)/C(O)=C(/N)CC → C/C=C(N)/C(O)=C(/F)CC: 37.5
CCC(C)/C=N\C=C(/C)O → CC/C(C)=C/N=C\C(C)O: 54.1
O=NC1=CCCSC1 → O/N=C1\C=CCSC1: 54.7
C#C/C(C=N)=C/C → C=C=C(C=C)C=N: 78.9
CC(=C=C=O)C=N → C=C(C#CO)C=N: 81.7